Computed reactions and their energies (electronic energies, gas phase; relative to separate molecules; ±0.6 kcal/mol)

C=COC.N#CC(=O)O

| product | reaction energy (kcal/mol) | kind |
|---|---|---|
| COC(C)OC(=O)C#N | -21.0 | addition |
| COCCOC(=O)C#N | -11.8 | addition |
| COC1CN=C=C(O)O1 | 45.0 | [4+2] cycloaddition |
| COC1COC(O)=C=N1 | 44.9 | [4+2] cycloaddition |
| C/N=C(\CC=O)C(=O)O | -26.4 |  |